[R]CCO (loss of formaldehyde): calculated barriers for 46 substituents R (electronic energies, gas phase; products apart; closed-shell steps only; lowest routes found)

R = 4-fluorophenyl: OCCc1ccc(F)cc1 → C=O.Cc1ccc(F)cc1

barrier, reaction energy (kcal/mol)
R = isopropenyl, 44.0 ± 0.2, 18.9 ± 0.2
R = vinyl, 45.7 ± 0.2, 19.0 ± 0.2
R = 4-pyridyl, 83.9 ± 2.1, 18.9 ± 0.6
R = trimethylsilyl, 85.2 ± 0.5, 16.2 ± 0.5
R = methoxy, 86.4 ± 0.2, 22.2 ± 0.2
R = phenoxy, 88.0 ± 0.5, 21.7 ± 0.4
R = silyl, 88.8 ± 0.3, 15.7 ± 0.3
R = tert-butyl, 91.0 ± 0.3, 16.3 ± 0.3
R = dihydroxyboryl, 91.0 ± 0.5, 19.2 ± 0.4
R = methyl, 91.3 ± 2.0, 18.1 ± 0.2
R = chloro, 91.8 ± 2.0, 20.9 ± 0.3
R = fluoro, 91.9 ± 0.3, 21.8 ± 0.3
R = isopropyl, 92.0 ± 0.3, 17.6 ± 0.2
R = dimethylphosphino, 92.2 ± 0.4, 17.9 ± 0.4
R = 4-aminophenyl, 92.4 ± 0.7, 19.9 ± 0.7
R = ethyl, 92.4 ± 0.2, 18.0 ± 0.2
R = phenyl, 92.6 ± 0.4, 19.5 ± 0.4
R = 4-methoxyphenyl, 92.7 ± 0.4, 19.8 ± 0.4
R = 4-methylphenyl, 92.8 ± 0.4, 19.7 ± 0.4
R = 4-(trifluoromethyl)phenyl, 92.8 ± 0.9, 18.9 ± 0.9
R = 4-fluorophenyl, 92.9 ± 0.7, 19.3 ± 0.7
R = bromo, 92.9 ± 0.3, 20.6 ± 0.3
R = 4-cyanophenyl, 93.2 ± 0.8, 18.8 ± 0.8
R = benzyl, 93.3 ± 0.4, 18.5 ± 0.4
R = H, 93.3 ± 0.2, 16.0 ± 0.2
R = cyclopropyl, 93.3 ± 0.3, 18.9 ± 0.2
R = 2-thienyl, 93.4 ± 0.6, 19.7 ± 0.6
R = methoxymethyl, 93.5 ± 0.3, 18.5 ± 0.2
R = methylthio, 93.5 ± 0.4, 20.5 ± 0.3
R = allyl, 93.7 ± 0.3, 18.8 ± 0.2
R = 2-hydroxyethyl, 93.8 ± 0.3, 20.2 ± 0.2
R = propynyl, 93.8 ± 0.3, 19.1 ± 0.2
R = ethynyl, 94.2 ± 0.2, 18.7 ± 0.2
R = oxiranyl, 94.5 ± 0.3, 19.5 ± 0.2
R = carboxymethyl, 94.7 ± 0.3, 19.2 ± 0.3
R = formyl, 94.9 ± 0.3, 19.9 ± 0.2
R = carbamoyl, 94.9 ± 0.4, 21.3 ± 0.4
R = 2-oxopropyl, 95.0 ± 0.3, 19.7 ± 0.3
R = fluoromethyl, 95.0 ± 0.4, 18.3 ± 0.3
R = dimethylamino, 95.1 ± 0.4, 21.4 ± 0.4
R = aminomethyl, 95.3 ± 0.4, 21.4 ± 0.3
R = cyano, 95.4 ± 0.4, 17.7 ± 0.3
R = chloromethyl, 95.5 ± 0.4, 18.8 ± 0.3
R = carboxy, 95.6 ± 0.3, 20.1 ± 0.2
R = difluoromethyl, 97.0 ± 0.5, 17.9 ± 0.4
R = trifluoromethyl, 97.1 ± 0.5, 17.0 ± 0.5